Computed reactions and their energies (electronic energies, gas phase; reactants and products apart; closed-shell steps only; ±0.6 kcal/mol)

**[N-]=[N+]=N/C=C/CC1CC1**
- C1=NN=NC1CC1CC1: ΔE -8 kcal/mol  (ring closure (ring of 5))
- C1=NC1CC1CC1.N#N: ΔE -26 kcal/mol  (loss of nitrogen)
- N=NN=C=CCC1CC1: ΔE 25 kcal/mol  ([1,4] hydrogen shift)
- C1CC1C[C@@H]1[C@H]2N=NN12: ΔE 40 kcal/mol
- C1=CC1.C=CCN=[N+]=[N-]: ΔE 55 kcal/mol

* * *

**CC(=O)S(C)(=O)=O.P**
- CC(O)(P)S(C)(=O)=O: ΔE -15 kcal/mol  (addition)
- CC(=O)P.CS(=O)O: ΔE 1 kcal/mol
- CC(OP)S(C)(=O)=O: ΔE -19 kcal/mol  (addition)
- CC(OP)=S(C)(=O)O: ΔE 37 kcal/mol  (addition)
- CC(O)=S(C)(=O)OP: ΔE 33 kcal/mol  (addition)
- CC(=O)[SH](C)(=O)OP: ΔE 43 kcal/mol  (addition)

* * *

**CC(=O)CC(C)=O.F**
- CC(=O)CC(C)(O)F: ΔE -13 kcal/mol  (addition)
- C.CC(=O)CC(=O)F: ΔE -3 kcal/mol
- CC(=O)C[C]O.CF: ΔE 70 kcal/mol

* * *

**CP(C)(=O)/C=C/CC=O**
- CP(C)(O)=C/C=C/C=O: ΔE 20 kcal/mol  ([1,5] hydrogen shift)
- C=P(C)(O)/C=C/CC=O: ΔE 37 kcal/mol  ([1,3] hydrogen shift)
- CP(C)(O)=C=CCC=O: ΔE 44 kcal/mol  ([1,3] hydrogen shift)
- C=CC=P(C)(C)OC=O: ΔE 26 kcal/mol  ([1,5] shift of a group)
- CP(C)(=O)C1C=CCO1: ΔE 4 kcal/mol
- CP(C)(O)=CC1CC1=O: ΔE 52 kcal/mol
- CP1(C)=C=CCC(O)O1: ΔE 42 kcal/mol

* * *

**C=C(CC(C)(C)C)SCC**
- C=C.CC(=S)CC(C)(C)C: ΔE 22 kcal/mol  (loss of ethylene)
- C=C(C)C.C=C(C)SCC: ΔE 22 kcal/mol
- C#CCC(C)(C)C.CCS: ΔE 35 kcal/mol

* * *

**CC[C@@H](F)[C@H](S)CBr**
- CC/C=C(/S)CBr.F: ΔE 13 kcal/mol  (loss of hydrogen fluoride)
- Br.C=C(S)C(F)CC: ΔE 20 kcal/mol  (loss of hydrogen bromide)
- C/C=C/C(S)CBr.F: ΔE 14 kcal/mol  (loss of hydrogen fluoride)
- CCC(F)/C=C/Br.S: ΔE 23 kcal/mol  (loss of hydrogen sulfide)
- CCC(F)/C=C\Br.S: ΔE 23 kcal/mol  (loss of hydrogen sulfide)
- CCC(F)(S)CCBr: ΔE -1 kcal/mol

* * *

**CC(N)=O.S**
- CC(N)(O)S: ΔE 5 kcal/mol  (addition)
- CC=O.NS: ΔE 32 kcal/mol

* * *

**Nc1ccccc1.O=CCCC(=O)O**
- NC1(OC(=O)CCC=O)C=CC=CC1: ΔE 20 kcal/mol  (addition)
- NC1=CC=CCC1OC(=O)CCC=O: ΔE 16 kcal/mol  (addition)